Retro-[4+2] cycloaddition, calculated (gas phase, electronic energies; products apart; closed-shell steps only)

barrier, reaction energy in kJ/mol
- BrC1CC=CNO1 → C=CC=N.O=CBr: 119 ± 2, -55 ± 2
- NC1COC2=C(C2)O1 → C=CN.O=C1CC1=O: 124 ± 3, -17 ± 2
- NC1=C2CCCC1CC2 → C=C.C=C1CCC=C1N: 133 ± 3, -16 ± 3
- O=C=C1ONCC2=C1C2 → C=C1CC1=C=C=O.N=O: 154 ± 3, 116 ± 9
- OC1(S)C=CNCS1 → C=S.N=C/C=C(\O)S: 176 ± 3, 149 ± 2
- NCC1=C(N)OCCO1 → C=C.NCC(=O)C(N)=O: 193 ± 3, -38 ± 3
- CCC1=C=CCCC1CO → C=CC#CCC.C=CCO: 199 ± 2, 80 ± 2
- C1=N[C@H]2CC[C@@H]1CN2 → C1=CN=CCC1.C=N: 202 ± 2, 140 ± 2
- C1=N[C@H]2CC[C@@H]1CN2 → C1=CN=CNC1.C=C: 233 ± 2, 133 ± 2
- C[C@]12N=C1CC[C@H]2Br → C=C1N=C1C.C=CBr: 236 ± 2, 127 ± 2
- C[C@H]1SC=C(Br)[C@](O)(Br)[C@@H]1C → C/C=C/C.O/C(Br)=C(\Br)C=S: 270 ± 3, 186 ± 3
- C=C(C#N)C1=NNCC(=S)O1 → C=C(C#N)C(=O)N=N.C=C=S: 273 ± 3, 187 ± 3